Calculated reactions, lowest barriers found (electronic energies, gas phase; products apart; machine-learned potential)

**CC/C(C)=N/C(C)(C)N**
  CC(C)=N.CCC(C)=N   Ea = 224 ± 3 kJ/mol, ΔE 42 ± 3 kJ/mol
  C.C=C(CC)/N=C(\C)N   Ea = 287 ± 3 kJ/mol, ΔE 30 ± 3 kJ/mol
  C.CC/C(C)=N/C(C)=N   Ea = 391 ± 3 kJ/mol, ΔE 28 ± 3 kJ/mol

---

**CCC(=O)N1BCN1**
  C=[NH+]/[BH-]=N/C(=O)CC   Ea = 146 ± 2 kJ/mol, ΔE -82 ± 2 kJ/mol
  C/C=C(/O)N1BCN1   Ea = 301 ± 2 kJ/mol, ΔE 78 ± 2 kJ/mol
  BN(N=C)C(=O)CC   Ea = 303 ± 3 kJ/mol, ΔE -3 ± 2 kJ/mol

---

**C[C@]1(N=O)OC2=C[C@H]2O1**
  CC(=O)N=O.O=C1C=C1   Ea = 34 ± 3 kJ/mol, ΔE -95 ± 9 kJ/mol

---

**CN(C)C(C)(O)NN**
  CC(=O)NN.CNC   Ea = 145 ± 2 kJ/mol, ΔE -8 ± 2 kJ/mol
  CC(=O)N(C)C.NN   Ea = 173 ± 2 kJ/mol, ΔE -1 ± 2 kJ/mol
  C=C(O)NN.CNC   Ea = 284 ± 2 kJ/mol, ΔE 97 ± 2 kJ/mol

---

**CCC(SCCl)/C(C)=C\N**
  C=S.CC/C=C(\C)C=N.Cl   Ea = 165 ± 3 kJ/mol, ΔE 171 ± 3 kJ/mol
  CC/C=C(\C)CN.S=CCl   Ea = 204 ± 3 kJ/mol, ΔE 127 ± 3 kJ/mol

---

**CSCN(C)C1CCO1**
  C=CN(C)CSC.C=O   Ea = 181 ± 3 kJ/mol, ΔE 50 ± 3 kJ/mol
  C=C.CSCN(C)C=O   Ea = 215 ± 3 kJ/mol, ΔE -42 ± 3 kJ/mol
  CCC(=O)N(C)CSC   Ea = 397 ± 9 kJ/mol, ΔE -163 ± 3 kJ/mol
  CSCN(C)/C=C/CO   Ea = 406 ± 3 kJ/mol, ΔE -30 ± 3 kJ/mol